Computed reactions and their energies (electronic energies, gas phase; reactants and products apart; closed-shell steps only; ±0.6 kcal/mol)

reactant: CC(=S)[C@@H](F)[C@H](C)Cl
product: C/C(S)=C/F.C=CCl
reaction energy: 31.6 kcal/mol

reactant: CC(=S)[C@@H](F)[C@H](C)Cl
product: C/C=C(\F)C(C)=S.Cl
reaction energy: 14.3 kcal/mol

reactant: CC(=S)[C@@H](F)[C@H](C)Cl
product: CC(=S)[C@H](Cl)[C@@H](C)F
reaction energy: -0.2 kcal/mol

reactant: CC(=S)[C@@H](F)[C@H](C)Cl
product: C=C(S)[C@@H](F)[C@H](C)Cl
reaction energy: 4.5 kcal/mol

reactant: CC(=S)[C@@H](F)[C@H](C)Cl
product: C/C(S)=C(\F)C(C)Cl
reaction energy: 2.3 kcal/mol

reactant: CC(=S)[C@@H](F)[C@H](C)Cl
product: C=CC(F)C(C)=S.Cl
reaction energy: 20.3 kcal/mol

reactant: CC(=S)[C@@H](F)[C@H](C)Cl
product: CC(=S)/C=C(/C)Cl.F
reaction energy: 9.6 kcal/mol

reactant: FC1(F)O[C@@]2(S)C[C@@H]12
product: O=C(S)CC=C(F)F
reaction energy: -23.7 kcal/mol

reactant: FC1(F)O[C@@]2(S)C[C@@H]12
product: O=C(F)F.SC1=CC1
reaction energy: 21.0 kcal/mol

reactant: FC1(F)O[C@@]2(S)C[C@@H]12
product: OC(F)(F)C1CC1=S
reaction energy: -7.5 kcal/mol

reactant: FC1(F)O[C@@]2(S)C[C@@H]12
product: FC1(F)CCC(=S)O1
reaction energy: -43.1 kcal/mol

reactant: FC1(F)O[C@@]2(S)C[C@@H]12
product: CC1C(=S)OC1(F)F
reaction energy: -27.2 kcal/mol

reactant: C=CC/C(C)=N/C(C)NC
product: C=CCC(=C)[N-]C(C)[NH2+]C
reaction energy: 36.6 kcal/mol

reactant: C=CC/C(C)=N/C(C)NC
product: C=CCC(C)/N=C/C.C=N
reaction energy: 20.0 kcal/mol

reactant: C=CC/C(C)=N/C(C)NC
product: C/C=N\C.C=CCC(C)=N
reaction energy: 16.7 kcal/mol

reactant: C=CC/C(C)=N/C(C)NC
product: C=C/C=C(/C)NC(C)NC
reaction energy: -0.5 kcal/mol

reactant: C=CC/C(C)=N/C(C)NC
product: C.C=CCC(=C)/N=C/NC
reaction energy: 10.3 kcal/mol

reactant: C=CC/C(C)=N/C(C)NC
product: C=C1CCCN1C(C)NC
reaction energy: -8.7 kcal/mol

reactant: C/C(CC(C)(O)C=S)=N/F
product: C=C1C[C@@](C)(O)[C@H](S)N1F
reaction energy: 5.2 kcal/mol

reactant: C/C(CC(C)(O)C=S)=N/F
product: C=C(C)NF.CC(=O)C=S
reaction energy: 31.0 kcal/mol

reactant: C/C(CC(C)(O)C=S)=N/F
product: C/N=C(/F)CC(C)(O)C=S
reaction energy: -32.2 kcal/mol

reactant: C/C(CC(C)(O)C=S)=N/F
product: C=C(CC(C)(O)C=S)NF
reaction energy: 14.2 kcal/mol

reactant: C/C(CC(C)(O)C=S)=N/F
product: C[C@@]1(NF)C[C@@](C)(C=S)O1
reaction energy: 17.1 kcal/mol

reactant: C/C(CC(C)(O)C=S)=N/F
product: CC(/C=C(\C)C=S)=N/F.O
reaction energy: 13.3 kcal/mol

reactant: C/C(CC(C)(O)C=S)=N/F
product: CC(=O)C=S.CC(C)=NF
reaction energy: 14.9 kcal/mol

reactant: C=CCCBN
product: NB1CCCC1
reaction energy: -22.9 kcal/mol

reactant: C=CCCBN
product: CC1CCB1N
reaction energy: -1.7 kcal/mol

reactant: C=CCCBN
product: NB1C=CCC1.[H][H]
reaction energy: 7.1 kcal/mol

reactant: C=CCCBN
product: CC/C=C\BN
reaction energy: -3.8 kcal/mol

reactant: C=CCCBN
product: C=BN.C=CC
reaction energy: 41.2 kcal/mol

reactant: C=CCCBN
product: CC1CCBN1
reaction energy: -13.1 kcal/mol

reactant: C=CCCBN
product: B=N.C=CCC
reaction energy: 32.5 kcal/mol

reactant: C=CCCBN
product: B1CCCCN1
reaction energy: -14.1 kcal/mol

reactant: CC(N)N(C)CCON
product: CC=N.CNCCON
reaction energy: 14.6 kcal/mol

reactant: CC(N)N(C)CCON
product: C.CN(C=N)CCON
reaction energy: 3.3 kcal/mol

reactant: CNN1CC=CC(C)C1
product: C=N.CC1C=CCNC1
reaction energy: -0.4 kcal/mol

reactant: CNN1CC=CC(C)C1
product: C.CNN1C=CC=CC1
reaction energy: 14.6 kcal/mol

reactant: ClC1=CPCO1.[SiH3]C1=NN1
product: [SiH3]C1=NN1C1(Cl)CPCO1
reaction energy: -26.8 kcal/mol

reactant: ClC1=CPCO1.[SiH3]C1=NN1
product: N=C([SiH3])NP1C=C(Cl)OC1
reaction energy: -83.0 kcal/mol

reactant: ClC1=CPCO1.[SiH3]C1=NN1
product: Cl.[SiH3]C1=NN1C1=CPCO1
reaction energy: -9.3 kcal/mol

reactant: ClC1=CPCO1.[SiH3]C1=NN1
product: [SiH2]=C1NN1C1(Cl)CPCO1
reaction energy: -5.0 kcal/mol

reactant: CCOC(=C=S)C(C)N
product: CCO[C@@]1(C=S)C[C@@H]1N
reaction energy: 0.8 kcal/mol

reactant: CCOC(=C=S)C(C)N
product: C=C.CC(N)C(=O)C=S
reaction energy: 4.4 kcal/mol

reactant: CCOC(=C=S)C(C)N
product: C=CN.CCOC#CS
reaction energy: 39.4 kcal/mol

reactant: CCOC(=C=S)C(C)N
product: C[C@@H](N)[C@@]12OCC[C@@H]1S2
reaction energy: -29.6 kcal/mol

reactant: [BH3-][n+]1ccccc1S(C)(=O)=O
product: [BH3-][n+]1ccccc1S(=C)(=O)O
reaction energy: 41.7 kcal/mol

reactant: C=C(Br)C1(N(C)F)CC1
product: C=NC1(C(=C)Br)CC1.F
reaction energy: -31.3 kcal/mol

reactant: C=C(Br)C1(N(C)F)CC1
product: CN1C(Br)(CF)C12CC2
reaction energy: -20.6 kcal/mol

reactant: C=C(Br)C1(N(C)F)CC1
product: Br.C#CC1(N(C)F)CC1
reaction energy: 32.0 kcal/mol

reactant: C=C(Br)C1(N(C)F)CC1
product: C=C/C(=C(\C)Br)N(C)F
reaction energy: -2.7 kcal/mol

reactant: CN[C@@H](CO)[C@@H](C)N(C)N
product: C=N[C@H](C)[C@H](CO)NC.N
reaction energy: -10.9 kcal/mol

reactant: CN[C@@H](CO)[C@@H](C)N(C)N
product: C=O.CNCC(C)N(C)N
reaction energy: 23.8 kcal/mol